Calculated reactions, lowest barriers found (electronic energies, gas phase; products apart; machine-learned potential, ±3 kJ/mol)

reaction, barrier, reaction energy (kJ/mol)
C=C(N)C(C)(C)O/C=C/C>>CC(C)=C(N)CC(C)C=O  131  -58
C=C(N)C(C)(C)O/C=C/C>>C/C=C/O.C=C(C)C(=C)N  254  67
C=C(N)C(C)(C)O/C=C/C>>[CH-]=C([NH3+])C(C)(C)O/C=C/C  317  288
C=C(N)C(C)(C)O/C=C/C>>CCC1C=C(N)C(C)(C)O1  381  -79